Computed reactions and their energies (electronic energies, gas phase; products apart; ±0.5 kcal/mol)

Reactions of N#C[SiH2]CC(F)(F)F
  C=C(F)F.N#C[SiH2]F   energy change 0.3 kcal/mol
  F.N#C[SiH2]C=C(F)F   energy change 28.3 kcal/mol
  N#C/[SiH]=C/C(F)(F)F.[H][H]   energy change 60.3 kcal/mol
  N#C[SiH2]C(F)(F)CF   energy change 24.9 kcal/mol

* * *

Reactions of COCC[SiH2]C=O
  COCC[SiH3].[C-]#[O+]   energy change -1.9 kcal/mol
  C=C[SiH2]C=O.CO   energy change 18.8 kcal/mol

* * *

Reactions of O=C(O)C[SiH2]CF
  C=C(O)O[SiH2]CF   energy change 5.7 kcal/mol
  C=C=O.O[SiH2]CF   energy change 15.9 kcal/mol
  OC(O)=C[SiH2]CF   energy change 21.9 kcal/mol
  C[SiH2]CF.O=C=O   energy change -5.3 kcal/mol
  C=[SiH]CC(=O)O.F   energy change 26.2 kcal/mol